Lowest calculated barriers found (electronic energies, gas phase; products apart; closed-shell steps only; ±0.5 kcal/mol)

Reactions of OCC(Cl)C(F)F
  Cl.O/C=C/C(F)F   barrier 67.4 kcal/mol   reaction energy 14.2 kcal/mol
  Cl.O/C=C\C(F)F   barrier 67.8 kcal/mol   reaction energy 14.0 kcal/mol
  Cl.O=CCC(F)F   barrier 67.8 kcal/mol   reaction energy 7.4 kcal/mol
  C=C(Cl)C(F)F.O   barrier 70.1 kcal/mol   reaction energy 15.0 kcal/mol
  OC[C@H](F)[C@H](F)Cl   barrier 71.3 kcal/mol   reaction energy 7.2 kcal/mol
  F.OC/C(Cl)=C\F   barrier 72.6 kcal/mol   reaction energy 23.6 kcal/mol
  Cl.OCC=C(F)F   barrier 76.0 kcal/mol   reaction energy 23.6 kcal/mol
  C=O.FC(F)CCl   barrier 100.2 kcal/mol   reaction energy 21.3 kcal/mol

Reactions of CS(=O)(=O)C(Cl)CO
  C=C(Cl)S(C)(=O)=O.O   barrier 61.2 kcal/mol   reaction energy 15.3 kcal/mol
  C=S(=O)(O)C(Cl)CO   barrier 64.1 kcal/mol   reaction energy 45.8 kcal/mol
  CS(=O)(O)=C(Cl)CO   barrier 64.3 kcal/mol   reaction energy 46.7 kcal/mol
  CS(=O)(=O)/C=C/O.Cl   barrier 68.0 kcal/mol   reaction energy 12.7 kcal/mol
  CS(=O)(=O)CC=O.Cl   barrier 70.8 kcal/mol   reaction energy 6.9 kcal/mol
  CS(=O)O.ClC1CO1   barrier 78.6 kcal/mol   reaction energy 39.8 kcal/mol